Calculated relative energies of isomers, kJ/mol (gas phase, electronic energies; best shapes found)

C=C(F)C/C(C)=N\O < C=C(F)CO/N=C/C < C=C(F)CO/N=C\C < C=C(F)CC(C)N=O
0, 53 ± 2, 54 ± 2, 73 ± 2

CS[C@@H]1CON[C@]1(N)F < C=C(SC)C(N)(F)NO < CSC(CO[NH-])C(=[NH2+])F
0, 44 ± 3, 286 ± 9

C=C(C)OC(=C=O)CO < CC(C=O)OC#CCO < C=C(CO)OC#CCO < CC1(OC#CCO)CO1
0, 77 ± 2, 117 ± 2, 139 ± 2

C=NCC(O)C(C)C < CN(C)C(C)(C)C=O < CC(C)N(C)CC=O < C=C(C)C(O)CNC < CN1CC1C(C)(C)O < CN1CC(O)C1(C)C
0, 10 ± 2, 15 ± 2, 20 ± 2, 37 ± 2, 39 ± 2

O=C=NC/C=C\O < O=CC1CNC1=O < O=C1NC/C1=C/O < C=[NH+]C(=O)/C=C\[O-] < O=CC1CN=C1O < O=CC1=C(O)NC1
0, 3 ± 2, 27 ± 2, 59 ± 2, 73 ± 2, 84 ± 2

COC(=O)[C@@H]1NC(=O)[C@@H]1C1CC1 < COC(=O)/C=N/C(=O)CC1CC1 < COC(=O)[C@@H]1N=C(O)[C@@H]1C1CC1 < COC(=O)[C@H]1[C@@H](C2CC2)N1C=O < COC(=O)C1NC(O)=C1C1CC1
0, 46 ± 4, 73 ± 4, 98 ± 4, 123 ± 4